Lowest calculated barriers found (gas phase, electronic energies; reactants and products apart; closed-shell steps only)

Start: CC(O)CC(=O)OO

| product | barrier (kcal/mol) | reaction energy (kcal/mol) |
|---|---|---|
| C=C(O)OO.CC=O | 48.1 ± 0.3 | +43.2 ± 0.3 |
| C/C=C/C(=O)OO.O | 57.5 ± 0.3 | +12.5 ± 0.3 |
| C[C@H]1C[C@](O)(OO)O1 | 57.5 ± 0.3 | +23.4 ± 0.3 |
| CC1CC(=O)O1.OO | 59.2 ± 0.3 | +25.2 ± 0.3 |
| C=CCC(=O)OO.O | 72.7 ± 0.3 | +17.2 ± 0.3 |
| CC(O)/C=C(/O)OO | 78.2 ± 0.3 | +29.6 ± 0.3 |

---

Start: COC(=O)N1C(=O)CC(=O)NC1=O

| product | barrier (kcal/mol) | reaction energy (kcal/mol) |
|---|---|---|
| COC(=O)N1C(=O)CC(O)=NC1=O | 47.1 ± 0.9 | +13.2 ± 0.9 |
| COC(=O)N1C(=O)CC(=O)N=C1O | 49.6 ± 0.9 | +18.4 ± 0.9 |
| COC(=O)n1c(O)cc(=O)[nH]c1=O | 53.7 ± 0.9 | +5.6 ± 0.9 |
| COC(=O)n1c(=O)cc(O)[nH]c1=O | 65.2 ± 0.9 | +8.9 ± 0.9 |
| COC(=O)N(C(N)=O)C(=O)C=C=O | 74.0 ± 0.9 | +24.4 ± 0.9 |
| COC(=O)N(C(C)=O)C(=O)N=C=O | 112.6 ± 0.9 | +19.7 ± 0.9 |

---

Start: CC1(P)NCO1

| product | barrier (kcal/mol) | reaction energy (kcal/mol) |
|---|---|---|
| C=O.CC(=N)P | 34.1 ± 0.4 | +1.9 ± 0.4 |
| C=N.CC(=O)P | 39.9 ± 0.4 | -1.9 ± 0.4 |
| CC(=P)NCO | 45.7 ± 0.4 | -19.0 ± 0.4 |

---

Start: N#C[CH-]C#N

| product | barrier (kcal/mol) | reaction energy (kcal/mol) |
|---|---|---|
| N#CC1[C-]=N1 | 67.3 ± 0.4 | +48.7 ± 0.4 |
| N#C[C-]=C=N | 91.0 ± 0.8 | +27.6 ± 0.4 |

---

Start: C[C@H](F)C1(O)[C@@H](N)[C@@H]1N

| product | barrier (kcal/mol) | reaction energy (kcal/mol) |
|---|---|---|
| C[C@H](F)[C@@](O)(C=N)CN | 64.0 ± 0.7 | -11.9 ± 0.6 |

---

Start: COCNOC(=O)Br

| product | barrier (kcal/mol) | reaction energy (kcal/mol) |
|---|---|---|
| COC=N.O=C(O)Br | 38.1 ± 0.6 | -34.8 ± 0.6 |

---

Start: CC(C)=C=C=S.FC1=C2[C@H]1[C@H]2F

| product | barrier (kcal/mol) | reaction energy (kcal/mol) |
|---|---|---|
| CC(=C=C=S)C[C@@H]1C(F)=C[C@H]1F | 7.3 ± 0.8 | -74.9 ± 0.8 |

---

Start: NC1=CCNCO1

| product | barrier (kcal/mol) | reaction energy (kcal/mol) |
|---|---|---|
| C=CC(N)=O.C=N | 27.7 ± 0.5 | +10.2 ± 0.5 |
| C=NCCC(N)=O | 42.3 ± 0.5 | -13.0 ± 0.5 |
| [NH-]C1=CCNC[OH+]1 | 64.5 ± 0.5 | +60.2 ± 0.5 |
| N=C=CCNCO | 69.7 ± 0.5 | +24.6 ± 0.5 |